[R]C=CN(C)C with hydroxylamine (addition): computed barriers for 6 substituents R (gas phase, no zero-point energy; relative to separate molecules; lowest routes found; from a machine-learned potential, ±3 kJ/mol)

R = 2-oxopropyl: CC(=O)C/C=C/N(C)C.NO → CC(=O)CCC(ON)N(C)C

| R | barrier (kJ/mol) | reaction energy (kJ/mol) |
|---|---|---|
| tert-butyl | 148 | -64 |
| methylthio | 160 | -61 |
| carboxymethyl | 153 | -71 |
| carbamoyl | 156 | -53 |
| trimethylsilyl | 146 | -59 |
| 2-oxopropyl | 157 | -76 |